Easiest reactions found, calculated (electronic energies, gas phase; relative to separate molecules; products apart, ions in contact; closed-shell steps only; from a machine-learned potential)

Reactions of CN1[C@H](O)[C@@H]1O
1. CNC(O)C=O; activation energy 155 ± 2 kJ/mol; ΔE -81 ± 2 kJ/mol
2. C/N=C(\O)CO; activation energy 235 ± 2 kJ/mol; ΔE -101 ± 2 kJ/mol
3. O.[CH]N(C)C=O; activation energy 255 ± 2 kJ/mol; ΔE 100 ± 2 kJ/mol  (loss of water)

* * *

Reactions of C/C(O)=C1/CCCC(=O)O1
1. CC1(O)C(=O)CCCC1=O; activation energy 206 ± 2 kJ/mol; ΔE -16 ± 2 kJ/mol  ([1,3] shift of a group)
2. C/C(O)=C(\O)CCC=C=O; activation energy 308 ± 2 kJ/mol; ΔE 131 ± 2 kJ/mol
3. C=C1OC(=O)CCC1(C)O; activation energy 335 ± 9 kJ/mol; ΔE 3 ± 2 kJ/mol  ([1,3] shift of a group)
4. C=C(OC(=O)CC)C(C)=O; activation energy 351 ± 2 kJ/mol; ΔE 12 ± 2 kJ/mol

* * *

Reactions of C[C@@H]1CC(N)(N)[C@@H]1Br
1. C[C@@H]1C[C@@H]1C(N)=[NH2+].[Br-]; activation energy 164 ± 2 kJ/mol; ΔE -58 ± 2 kJ/mol  (loss of bromide)
2. CC(CBr)CC(=N)N; activation energy 231 ± 2 kJ/mol; ΔE -68 ± 2 kJ/mol
3. C[C@@H]1CC(=N)[C@@H]1Br.N; activation energy 254 ± 2 kJ/mol; ΔE 69 ± 2 kJ/mol  (loss of ammonia)
4. C[C@@H]1C[C@@](N)([NH3+])[C-]1Br; activation energy 279 ± 2 kJ/mol; ΔE 259 ± 2 kJ/mol  ([1,3] hydrogen shift)
5. C=CC.NC(N)=CBr; activation energy 290 ± 2 kJ/mol; ΔE 79 ± 2 kJ/mol  (retro-[2+2] cycloaddition)

* * *

Reactions of CC/C(CC(O)O)=C(\O)F
1. CC/C(CC=O)=C(\O)F.O; activation energy 195 ± 3 kJ/mol; ΔE 48 ± 3 kJ/mol  (loss of water)
2. CCC(=C=O)CC(O)O.F; activation energy 211 ± 3 kJ/mol; ΔE 43 ± 3 kJ/mol  (loss of hydrogen fluoride)
3. CC/C(C)=C(\O)F.O=CO; activation energy 347 ± 3 kJ/mol; ΔE 7 ± 3 kJ/mol  (loss of formic acid)

* * *

Reactions of CCC1CC(=O)OC1=O
1. CCC(C=C=O)C(=O)O; activation energy 282 ± 2 kJ/mol; ΔE 103 ± 2 kJ/mol
2. CCC(=C=O)CC(=O)O; activation energy 282 ± 2 kJ/mol; ΔE 107 ± 2 kJ/mol
3. C=C.O=C1CC=C(O)O1; activation energy 288 ± 2 kJ/mol; ΔE 204 ± 2 kJ/mol  (loss of ethylene)
4. O=C1CCC(C(=O)O)C1; activation energy 325 ± 2 kJ/mol; ΔE 12 ± 2 kJ/mol
5. CCC1C=C(O)OC1=O; activation energy 338 ± 2 kJ/mol; ΔE 92 ± 2 kJ/mol  ([1,3] hydrogen shift)
6. O=C1O[C@@]2(O)CC[C@@H]1C2; activation energy 371 ± 2 kJ/mol; ΔE 36 ± 2 kJ/mol

* * *

Reactions of CNC(N)(CO)CO
1. CN=C(CO)CO.N; activation energy 252 ± 2 kJ/mol; ΔE 59 ± 2 kJ/mol  (loss of ammonia)
2. C=O.CNC(N)CO; activation energy 403 ± 2 kJ/mol; ΔE 91 ± 2 kJ/mol  (loss of formaldehyde)

* * *

Reactions of C=C1[C@H](N)O[C@@H]1NN
1. C=C(C=N)C=O.NN; activation energy 143 ± 2 kJ/mol; ΔE 27 ± 2 kJ/mol
2. C=C(C=N)C(O)NN; activation energy 174 ± 2 kJ/mol; ΔE -50 ± 2 kJ/mol
3. C=C=CNN.NC=O; activation energy 183 ± 2 kJ/mol; ΔE 41 ± 2 kJ/mol  (retro-[2+2] cycloaddition)
4. N/C=C(/C=O)CNN; activation energy 218 ± 2 kJ/mol; ΔE -92 ± 2 kJ/mol

* * *

Reactions of COC[O+](C)CC1CCC1
1. C=O.C[O+](C)CC1CCC1; activation energy 258 ± 2 kJ/mol; ΔE 19 ± 2 kJ/mol  (loss of formaldehyde)
2. C=C.C=CC[O+](C)COC; activation energy 264 ± 9 kJ/mol; ΔE 75 ± 2 kJ/mol  (retro-[2+2] cycloaddition)

* * *

Reactions of N/C(=C\Cl)CS.N=C=C(O)SF
1. N#C[C@@](O)(SF)[C@](N)(CS)CCl; activation energy 48 ± 4 kJ/mol; ΔE -172 ± 4 kJ/mol  (addition)
2. N=C(C(=O)SF)C(N)(CS)CCl; activation energy 92 ± 4 kJ/mol; ΔE -206 ± 4 kJ/mol  (addition)
3. N=C[C@@](O)(SF)[C@H](Cl)C(=N)CS; activation energy 154 ± 4 kJ/mol; ΔE -142 ± 4 kJ/mol  (addition)

* * *

Reactions of C=CC1=CC(C)(Br)SN1
1. Br.C=Cc1cc(C)sn1; activation energy 33 ± 3 kJ/mol; ΔE -39 ± 3 kJ/mol  (loss of hydrogen bromide)
2. C=CC(/C=C(\C)Br)=[NH+]/[S-]; activation energy 135 ± 3 kJ/mol; ΔE 72 ± 3 kJ/mol  (ring opening)
3. C[C@@]1(Br)SNC2=CC[C@@H]21; activation energy 198 ± 3 kJ/mol; ΔE 90 ± 3 kJ/mol  (ring closure (ring of 4))
4. C=CC(=N)C(Br)C(C)=S; activation energy 207 ± 9 kJ/mol; ΔE 28 ± 3 kJ/mol
5. C.C=Cc1cc(Br)sn1; activation energy 333 ± 3 kJ/mol; ΔE -10 ± 3 kJ/mol  (loss of methane)

* * *

Reactions of CC[C@@](C)(C(C)C)[C@@H]([SiH3])Cl
1. CCC(C)(C[SiH2]Cl)C(C)C; activation energy 204 ± 3 kJ/mol; ΔE -175 ± 3 kJ/mol
2. C/C=C(\C)C(C)C.[SiH3]CCl; activation energy 391 ± 3 kJ/mol; ΔE 75 ± 3 kJ/mol
3. C=C(CC)C(C)C.[SiH3]CCl; activation energy 434 ± 3 kJ/mol; ΔE 80 ± 3 kJ/mol

* * *

Reactions of C#CC1CC(=O)OC1=O
1. C#CC(C=C=O)C(=O)O; activation energy 270 ± 2 kJ/mol; ΔE 106 ± 2 kJ/mol
2. O=C1CC2(C=C2)C(=O)O1; activation energy 288 ± 2 kJ/mol; ΔE 53 ± 2 kJ/mol
3. C#CC(=C=O)CC(=O)O; activation energy 289 ± 2 kJ/mol; ΔE 88 ± 2 kJ/mol
4. C#CC1=C(O)OC(=O)C1; activation energy 321 ± 2 kJ/mol; ΔE 54 ± 2 kJ/mol  ([1,3] hydrogen shift)
5. O=C1C=C=CC1.O=C=O; activation energy 327 ± 2 kJ/mol; ΔE 152 ± 2 kJ/mol  (loss of carbon dioxide)
6. C#CC1C=C(O)OC1=O; activation energy 336 ± 2 kJ/mol; ΔE 90 ± 2 kJ/mol  ([1,3] hydrogen shift)
7. O=C1CC2=C=COC2O1; activation energy 387 ± 2 kJ/mol; ΔE 232 ± 2 kJ/mol